[1,3] hydrogen shift, calculated (gas phase, no zero-point energy; closed-shell steps only; machine-learned potential)

(reaction energy, barrier; kJ/mol)
- C/C(=C\O)C([SiH3])CO → C[C@@H](C=O)[C@@H]([SiH3])CO: -25 ± 2, 277 ± 2
- CC(=S)[C@@H]1CCCO[C@@H]1S → C/C(S)=C1\CCCOC1S: 17 ± 3, 285 ± 3
- O/N=C\[SiH3] → O=NC[SiH3]: 57 ± 1, 283 ± 1
- CCC(=C=C(C)N)C=O → CC/C(C=O)=C/C(C)=N: -54 ± 3, 220 ± 3
- NC(=O)/C=N/O → NC(=O)CN=O: 71 ± 2, 317 ± 2
- CC(C)/C=N/O → CC(C)CN=O: 64 ± 2, 321 ± 2